Easiest reactions found, calculated (electronic energies, gas phase; reactants and products apart)

product, barrier, reaction energy (kcal/mol)

Reactions of CS(=O)c1ccc(CC#N)cc1
[CH2-][S+](O)c1ccc(CC#N)cc1	51 ± 1	30 ± 1  ([1,3] hydrogen shift)
C[S+](O)c1ccc([CH-]C#N)cc1	86 ± 1	33 ± 1  (hydrogen shift)

Reactions of Br.FC(F)(F)c1ccccc1
FC(F)(F)[C@@H]1C=C[C@@H](Br)C=C1	41 ± 1	12 ± 1  (addition)
FC(F)(F)C1(Br)C=CCC=C1	43 ± 1	15 ± 1  (addition)
FC(F)(F)C1=CCC(Br)C=C1	46 ± 1	12 ± 1  (addition)
FC(F)(F)C1=CC=CC(Br)C1	46 ± 1	11 ± 1  (addition)
FC(F)(F)C1=CC=CCC1Br	46 ± 1	13 ± 1  (addition)
FC(F)(F)[C@H]1C=CC=C[C@@H]1Br	47 ± 1	13 ± 1  (addition)
FC(F)(F)C1=CC(Br)CC=C1	47 ± 1	12 ± 1  (addition)
FC(F)(F)C1(Br)C=CC=CC1	49 ± 1	15 ± 1  (addition)

Reactions of CC(=O)C/C=N\C(=O)CN
CC(=O)/C=C\N=C(/O)CN	32 ± 1	4 ± 1  ([1,5] hydrogen shift)
C[C@]12C[C@H](N=C(CN)O1)O2	34 ± 1	13 ± 1
C=C/N=C(/CN)OC(C)=O	39 ± 1	5 ± 1  ([1,5] shift of a group)
C=N.CC(=O)CCN=C=O	51 ± 1	12 ± 1
C=C=O.C=CNC(=O)CN	66 ± 1	19 ± 1  (loss of ketene)
CC(=O)C/C=N\C1(O)CN1	67 ± 1	29 ± 1

Reactions of C=C/C=C/OC.N#Cc1ccccc1
CO[C@H]1C=CC[C@@H]2C=CC(C#N)=C[C@@H]21	36 ± 1	-4 ± 1  ([4+2] cycloaddition)
C=C[C@H]1[C@H](OC)[C@@H]2C=C[C@H]1C(C#N)=C2	40 ± 1	7 ± 1  ([4+2] cycloaddition)
COC=C=CCC1C=C(C#N)C=CC1	67 ± 1	28 ± 1  (addition)

Reactions of C=NC1(C)CC(Cl)=C1N
C=N/C(C)=C(\N)C(=C)Cl	35 ± 1	-6 ± 1  (ring opening)
C#N.CC1=C(N)C(Cl)C1	48 ± 1	3 ± 1  (loss of hydrogen cyanide)
C/N=C(\C)CC(Cl)=C=N	53 ± 1	6 ± 1
C=[NH+]C1(C)CC(Cl)=C1[NH-]	56 ± 1	46 ± 2  ([1,4] hydrogen shift)
C/N=C(/C)CC(Cl)=C=N	64 ± 1	7 ± 1

Reactions of C=CC(=C)C.COc1ccccc1
COC1=C[C@H]2CC=C(C)C[C@H]2C=C1	39 ± 1	-10 ± 1  ([4+2] cycloaddition)
CO[C@]12C=CC=C[C@H]1CC=C(C)C2	40 ± 1	-6 ± 1  ([4+2] cycloaddition)
C=C=C(C)CC1(OC)C=CC=CC1	66 ± 1	28 ± 1  (addition)